Calculated relative energies of isomers, kJ/mol (electronic energies, gas phase; best shapes found)

| isomer | energy |
|---|---|
| C=C[C@]1(C#N)C[C@@H]1C | 0 |
| C=C[C@]1(C#N)C[C@H]1C | 2 ± 9 |
| C/C=C1/[C]N=C(C)C1 | 209 ± 9 |
| C=CC1=C=NC(C)C1 | 223 ± 9 |

| isomer | energy |
|---|---|
| C=C(C(C)=O)C(S)OC | 0 |
| C=C(O)[C@]1(C)S[C@@H]1OC | 17 ± 3 |
| C=C1[C@H](OC)S[C@@]1(C)O | 22 ± 3 |
| C=C(O)C(=C)C(S)OC | 44 ± 3 |

| isomer | energy |
|---|---|
| C=C/C(=N\S)C(C)OC=O | 0 |
| C=C/C(=[NH+]\[S-])C(C)OC=O | 7 ± 3 |
| C=CC1=C(C)OC(O)N1S | 22 ± 3 |
| CC(OC=O)C1=CC[SH]=N1 | 80 ± 3 |
| C[C@H]1O[C@@H]2OCC=C1N2S | 276 ± 3 |

| isomer | energy |
|---|---|
| N#CC1COCC1=O | 0 |
| C=C(O)C(C#N)C=O | 36 ± 2 |
| N#C/C=C/C1(O)CO1 | 95 ± 2 |
| N=C=CC1OCC1=O | 167 ± 2 |
| N#C[C@H]1[C@@H]2OC[C@]12O | 177 ± 2 |
| N#CC1=CC1(O)CO | 192 ± 2 |

| isomer | energy |
|---|---|
| C[C@H]1C[C@@H](S)[C@H](Br)C1(C)C | 0 |
| CC(C)C(C)(C)[C@H]1S[C@@H]1Br | 62 ± 3 |
| CC(C)C(C)(C)C(Br)C=S | 70 ± 3 |

| isomer | energy |
|---|---|
| NC(=O)C1CC=C(S)SC1 | 0 |
| C[C@H]1S[C@H]1S/C=C/C(N)=O | 78 ± 3 |
| NC(=O)C(C=S)C/C=C/S | 93 ± 3 |
| C=CC(S)S/C=C/C(N)=O | 104 ± 3 |

| isomer | energy |
|---|---|
| OC1=CC(CF)=NNC1F | 0 |
| O=C1C=C(CF)NNC1F | 21 ± 3 |
| OC1=C/C(=C\F)NNC1F | 81 ± 3 |
| O[C@]12C=C(CF)NN1[C@H]2F | 139 ± 3 |
| N=N/C(=C\C(O)=C/F)CF | 154 ± 3 |
| [O-]C1=CN[NH+]=C(CF)C1F | 176 ± 3 |
| [O-]C1=C(F)N[NH+]=C(CF)C1 | 208 ± 3 |

| isomer | energy |
|---|---|
| O=C/C=C/CC(C=S)CO | 0 |
| C=CC(C=O)S/C=C/CO | 27 ± 3 |
| C=C/C=C\OC(C=S)CO | 72 ± 3 |
| C=C/C=C/OC(C=S)CO | 75 ± 3 |
| C=C[C@H](C=O)SC[C@H]1CO1 | 77 ± 3 |

| isomer | energy |
|---|---|
| COCC(=C=O)C[SiH2]C#N | 0 |
| COCc1c[siH]cnc1O | 28 ± 3 |
| COCC1=C[SiH2]C=NC1=O | 29 ± 3 |
| CO/C=C1/C(=O)N[C@H]2[SiH2][C@@H]12 | 35 ± 3 |

| isomer | energy |
|---|---|
| C=CCC1=CCC(C=O)CS1 | 0 |
| C=CCC(C=C)S/C=C/C=O | 80 ± 3 |
| C=CC[C@]1(C=C)S[C@H]1/C=C\O | 96 ± 3 |
| C=CC/C=C/CC(C=O)C=S | 100 ± 3 |